Calculated start, saddle point and product (gas phase, electronic energies; ±2 kJ/mol)

C=[N+](C)C(C)(C)C → C=[N+](C)CC(C)C

Reactant (Å):
C -1.13 1.54 0.73
N -0.24 0.94 0.05
C 0.64 1.73 -0.83
H -1.80 0.99 1.37
H -1.22 2.62 0.65
H 0.46 2.78 -0.65
H 0.42 1.48 -1.86
H 1.68 1.49 -0.61
C -0.13 -1.07 -1.34
C -0.03 -0.56 0.09
C 1.35 -0.82 0.69
C -1.11 -1.21 0.95
H -0.07 -2.16 -1.31
H 0.69 -0.72 -1.96
H -1.08 -0.80 -1.80
H 1.48 -1.90 0.78
H 2.15 -0.44 0.07
H 1.43 -0.39 1.69
H -2.11 -1.03 0.56
H -0.93 -2.28 0.93
H -1.05 -0.90 1.99

Transition state (Å), 240 kJ/mol above it:
C -0.60 2.24 1.03
N 0.28 1.68 0.31
C 0.95 2.50 -0.69
H -1.11 1.67 1.79
H -0.86 3.30 0.92
H 0.58 3.52 -0.71
H 0.81 2.05 -1.68
H 2.02 2.51 -0.48
C -0.19 -1.78 -1.45
C -0.14 -1.49 0.01
C 0.90 -0.72 0.54
C -1.31 -1.88 0.86
H -0.51 -2.80 -1.63
H 0.76 -1.60 -1.94
H -0.94 -1.12 -1.87
H 0.97 -2.03 0.53
H 1.72 -0.42 -0.08
H 0.91 -0.48 1.59
H -2.13 -1.23 0.56
H -1.60 -2.91 0.67
H -1.12 -1.73 1.92

Product (Å), at +17 kJ/mol:
C -0.65 1.66 1.06
N 0.28 1.18 0.33
C 0.77 1.89 -0.86
H -0.96 1.13 1.95
H -1.10 2.60 0.79
H 0.19 2.79 -1.01
H 0.70 1.23 -1.71
H 1.82 2.14 -0.68
C -0.05 -1.33 -1.38
C 0.12 -1.33 0.14
C 0.91 -0.13 0.65
C -1.22 -1.48 0.84
H -0.48 -2.28 -1.69
H 0.90 -1.22 -1.90
H -0.74 -0.55 -1.71
H 0.74 -2.18 0.41
H 1.91 -0.09 0.20
H 1.02 -0.17 1.73
H -1.92 -0.69 0.56
H -1.69 -2.42 0.55
H -1.12 -1.48 1.93

Bond lengths, start to saddle to product (Å; atoms in order): N2–C10 1.52, 3.21, 2.52; C11–H16 1.09, 1.31, 2.07; N2–C11 2.45, 2.49, 1.48; C10–H16 2.13, 1.33, 1.09


CNC(N)(O)C(C)=S → CNC(=O)C(C)=S.N (loss of ammonia)

Reactant (Å):
C -0.02 1.47 -1.47
N -0.61 0.23 -0.99
C -0.46 -0.05 0.43
N -0.74 1.00 1.37
O -1.40 -1.09 0.65
C 0.97 -0.59 0.60
C 1.16 -2.01 0.17
S 2.19 0.34 1.14
H -0.27 1.58 -2.52
H -0.37 2.36 -0.93
H 1.06 1.43 -1.38
H -1.59 0.16 -1.22
H -1.50 1.58 1.04
H 0.08 1.57 1.52
H -1.61 -1.03 1.59
H 0.66 -2.16 -0.78
H 0.68 -2.67 0.90
H 2.21 -2.25 0.10

Transition state (Å), 142 kJ/mol above it:
C -0.23 1.29 -1.50
N -0.79 0.09 -0.91
C -0.45 -0.21 0.44
N -0.80 0.93 1.45
O -1.24 -1.15 1.01
C 1.03 -0.58 0.55
C 1.34 -1.88 -0.11
S 2.13 0.30 1.35
H -0.57 1.37 -2.53
H -0.50 2.21 -0.98
H 0.86 1.22 -1.51
H -1.79 -0.01 -1.02
H -1.30 1.71 1.04
H -0.00 1.25 1.99
H -1.42 -0.05 1.79
H 1.01 -1.85 -1.15
H 0.75 -2.66 0.38
H 2.40 -2.11 -0.04

Product (Å), at -50 kJ/mol:
C 0.51 1.40 -1.33
N -0.29 0.63 -0.40
C 0.16 -0.35 0.40
N -2.85 1.06 1.01
O -0.55 -0.94 1.21
C 1.60 -0.78 0.32
C 1.78 -2.20 -0.13
S 2.77 0.19 0.87
H -0.13 1.76 -2.12
H 1.01 2.24 -0.85
H 1.28 0.77 -1.79
H -1.23 0.94 -0.18
H -3.84 1.22 0.95
H -2.52 1.51 1.86
H -2.70 0.07 1.17
H 1.47 -2.29 -1.17
H 1.12 -2.83 0.46
H 2.82 -2.51 -0.03

Changing bonds at start, saddle and product (Å; atoms numbered as listed): C3–N4 1.44, 1.56, 3.37; O5–H15 0.96, 1.36, 2.37; N4–H15 2.22, 1.21, 1.01